[1,2] shift of a group, calculated barrier and reaction energy (gas phase, no zero-point energy; closed-shell steps only; from a machine-learned potential)

(barrier, reaction energy; kJ/mol)
CS(=O)(=O)[SiH2]Cl | CS(=O)O[SiH2]Cl | 63 ± 2 | -112 ± 2
C=C1CN[Si@@H](C)[C@H](P(C)N)C1 | C=C1CC=P(C)(N)[SiH](C)NC1 | 345 ± 10 | 127 ± 3
CC1(C)C[C@@H]2CO[C@H]1ON2 | CC1(C)CC2COC1[NH+]2[O-] | 244 ± 9 | 71 ± 3
C[C@@H]1[C@@H]2C[C@H](S[C@H]1Cl)[C@H]2C | CC1C2C[CH-][S+](C2C)C1Cl | 246 ± 9 | 137 ± 3
CC1(S)C=CSC1=S | CC1C=[S+]C([S-])=C1S | 234 ± 2 | 122 ± 9
CC/N=C1/CCN1C | CCN1[C]CCN1C | 274 ± 9 | 154 ± 2
CC(=O)CN=S | C=[N+]([S-])C(C)=O | 143 ± 9 | -43 ± 9
CC#CC([O-])O | C/[C-]=C(\O)C=O | 102 ± 1 | 16 ± 1
C=C(C)C1=CC([O-])(F)C=CC1=O | C=C(C)C1=CC(=O)C(F)C=C1[O-] | 28 ± 4 | 10 ± 4